Calculated relative energies of isomers, kcal/mol (gas phase, no zero-point energy; best shapes found; machine-learned potential, ±0.7 kcal/mol)

isomer,energy
CC1CC/C(=N\CO)C1,0.0
CC1CC/C(=N/CO)C1,0.0
CC1C=C(NCO)CC1,2.2
C=C1CCC(C)N1CO,2.6
C=CCCC(=C)NCO,21.9
C=CC/C=C(/[CH2-])[NH2+]CO,76.4

isomer,energy
N=C=CC(=O)ON1CCCS1,0.0
NC#CC(=O)OS1=NCCC1,5.2
NC#CC(=O)ON1CCCS1,16.1
N=C=C=C(O)ON1CCCS1,32.4

isomer,energy
C=C(Br)C(=C)C#N,0.0
C=C=C(C#N)CBr,14.7
C#CC(=C=N)CBr,38.9

isomer,energy
C=C1SC(=O)N[C@@H](Cl)[C@H]1C,0.0
C=C1SC(=O)NCC1(C)Cl,2.0
C=C1SC(=O)NCC1CCl,2.4
CC(=S)C(C)(Cl)CN=C=O,11.5
C=C1SC(O)=NCC1(C)Cl,12.8
C=C(S)C(C)(Cl)CN=C=O,14.1
C=NC(=O)SC(=C)C(C)Cl,30.5